Calculated relative energies of isomers, kcal/mol (gas phase, no zero-point energy; best shapes found; ±0.6 kcal/mol)

| isomer | energy |
|---|---|
| CS/N=C1\CCCN1 | 0.0 |
| CSNC1=NCCC1 | 1.9 |
| C=N/C(CC)=N/SC | 19.6 |